Isomers, calculated energies in kcal/mol (gas phase, no zero-point energy; best shapes found; ±0.6 kcal/mol)

| isomer | energy |
|---|---|
| O=[N+]([O-])N[C@@H]1CCC[C@@H]1O | 0 |
| [O-]/[N+](O)=N\[C@@H]1CCC[C@@H]1O | 9 |
| N=[N+]([O-])O[C@@H]1CCC[C@@H]1O | 14 |

| isomer | energy |
|---|---|
| C=C(/C(Cl)=C/O)C(C)F | 0 |
| C=C(/C(Cl)=C\O)C(C)F | 5 |
| C[C@@H](F)C1=C(Cl)[C@@H](O)C1 | 10 |

| isomer | energy |
|---|---|
| N#C/C(Cl)=C1/C=NC1 | 0 |
| N#CC#C/C=N\CCl | 7 |
| C=NC=C=C(Cl)C#N | 12 |
| N#CC/N=C\C#CCl | 14 |
| C=NC#CC(Cl)=C=N | 36 |

| isomer | energy |
|---|---|
| CC[C@@H]1[C]NS[C@](C)(O)C1 | 0 |
| CCC#CNSC(C)(C)O | 1 |
| CCC1=S2(C(C)(C)O)=NC12 | 16 |

| isomer | energy |
|---|---|
| CC[Si@@H]1C[C@H](Cl)CCS1 | 0 |
| CC[Si@@H]1C[C@@H](Cl)CCS1 | 0 |
| CS[Si@@H]1CC[C@@](C)(Cl)C1 | 1 |
| C=C(Cl)C[SiH](CC)SC | 20 |

| isomer | energy |
|---|---|
| CCC1(C)CC(=O)C1=N | 0 |
| CC/C(C)=C1\NCC1=O | 6 |
| CCC1(C)CNC1=C=O | 26 |